Isomers by computed energy, kJ/mol (electronic energies, gas phase; best shapes found)

| isomer | energy |
|---|---|
| C#CCCO[O-] | 0 |
| [C-]#CCCOO | 11 ± 1 |
| [CH-]=C1CCOO1 | 12 ± 1 |
| C#C[CH-]COO | 13 ± 1 |
| [C-]1=COOCC1 | 20 ± 1 |

| isomer | energy |
|---|---|
| CC1=NCC(CF)C1 | 0 |
| C=C1CC(CF)CN1 | 37 ± 2 |
| CC1=NCC1(C)CF | 93 ± 2 |
| C=C(CF)/C(C)=N\C | 105 ± 2 |
| C=C1NCC1(C)CF | 114 ± 2 |
| C[C@@]12C[C@]1(CF)CN2 | 169 ± 2 |
| C=C1CC1(CN)CF | 173 ± 2 |

| isomer | energy |
|---|---|
| C=C(C#N)SCNO | 0 |
| N=C=C1CN(O)CS1 | 43 ± 2 |
| ON1CSC2(C=N2)C1 | 103 ± 2 |
| CSC(=C=N)CN=O | 111 ± 2 |
| N=CC1=[S+]CN([O-])C1 | 122 ± 9 |

| isomer | energy |
|---|---|
| COCOC[O-] | 0 |
| COCCO[O-] | 247 ± 1 |
| CO[CH-]COO | 339 ± 1 |

| isomer | energy |
|---|---|
| Cc1nc(C#CF)c(C)[nH]1 | 0 |
| CC1=NC(C)N=C1C#CF | 65 ± 3 |
| C=C1N=C(C#CF)C(C)N1 | 111 ± 3 |

| isomer | energy |
|---|---|
| C=C1OCC(N)(CN)O1 | 0 |
| C#COCC(N)(O)CN | 176 ± 3 |
| NCC1(N)CO[C]CO1 | 233 ± 3 |
| NC1(O)CNC[C]OC1 | 238 ± 3 |